Calculated relative energies of isomers, eV (electronic energies, gas phase; best shapes found; machine-learned potential, ±0.02 eV)

| isomer | energy |
|---|---|
| CSCC[SiH](C)O | 0.00 |
| CSC(C)[SiH2]CO | 2.32 |
| CSCC[SiH2]CO | 2.34 |